Easiest reactions found, calculated (electronic energies, gas phase; relative to separate molecules; products apart, ions in contact; closed-shell steps only)

# CC(=C=C(O)N=O)CC(C)C
- CC1=C(/C(O)=N\O)C1C(C)C: Ea = 53 ± 1 kcal/mol, ΔE 0 ± 1 kcal/mol
- C=C(C#CN=O)CC(C)C.O: Ea = 70 ± 1 kcal/mol, ΔE 30 ± 1 kcal/mol  (loss of water)

# C#CC1=CCC1.CSOCON
- CSOCO[NH2+]/C=[C-]\C1=CCC1: Ea = 38 ± 1 kcal/mol, ΔE 36 ± 1 kcal/mol  (addition)

# Clc1ccco1.[CH2-][S+](C)C
- C[S+](C)Cc1ccco1.[Cl-]: Ea = 23 ± 1 kcal/mol, ΔE -49 ± 1 kcal/mol  (substitution at carbon)

# CC1=CC1C.O=COC(O)Cl
- C=C1[C@H]([C@H](O)O[C@H](O)Cl)[C@H]1C: Ea = 34 ± 1 kcal/mol, ΔE -19 ± 1 kcal/mol  (addition)
- CC1=C(C)C1OCOC(O)Cl: Ea = 38 ± 1 kcal/mol, ΔE -5 ± 1 kcal/mol  (addition)
- C=C1[C@H](C)[C@H]1OCO[C@H](O)Cl: Ea = 53 ± 1 kcal/mol, ΔE -4 ± 1 kcal/mol  (addition)

# C=C1OC1C(=C)C(C)=S
- C=C(C(C)=S)C1CC1=O: Ea = 24 ± 2 kcal/mol, ΔE -8 ± 1 kcal/mol  ([1,3] shift of a group)
- C=C(S)C(=C)C1OC1=C: Ea = 60 ± 1 kcal/mol, ΔE 7 ± 1 kcal/mol  ([1,3] hydrogen shift)
- C=CC(=O)C(=C)C(C)=S: Ea = 61 ± 1 kcal/mol, ΔE -28 ± 1 kcal/mol

# C=CC(=C)/C(=C/C)CPC
- C=C/C(C)=C1\CPCC1C: Ea = 58 ± 2 kcal/mol, ΔE -18 ± 1 kcal/mol

# CCSC(C)OS
- CCSC(C)[SH]=O: Ea = 51 ± 2 kcal/mol, ΔE 1 ± 1 kcal/mol  ([1,2] shift of a group)
- C=COS.CCS: Ea = 68 ± 1 kcal/mol, ΔE 25 ± 1 kcal/mol
- CCSOC(C)S: Ea = 73 ± 2 kcal/mol, ΔE -4 ± 1 kcal/mol
- C=C.CC(S)OS: Ea = 74 ± 1 kcal/mol, ΔE 24 ± 1 kcal/mol  (loss of ethylene)
- C[C@H](O)S[C@H](C)S: Ea = 77 ± 1 kcal/mol, ΔE -20 ± 1 kcal/mol

# CC(C)=NOC1CCN=C1C
- CC1=CCCN1C(C)(C)N=O: Ea = 50 ± 1 kcal/mol, ΔE 23 ± 1 kcal/mol  ([3,3] sigmatropic shift)
- CC(C)N=O.CC1=NCC=C1: Ea = 58 ± 1 kcal/mol, ΔE 30 ± 1 kcal/mol

# C[C@H]1CN[C@]1(C)C#N
- C/C=C(\C)C#N.C=N: Ea = 68 ± 2 kcal/mol, ΔE 14 ± 1 kcal/mol  (retro-[2+2] cycloaddition)

# O=C=C=NC1CC=N1
- N#CC(=O)C1CC=N1: Ea = 8 ± 1 kcal/mol, ΔE -43 ± 1 kcal/mol  ([3,3] sigmatropic shift)
- C=C/N=C/N=C=C=O: Ea = 30 ± 1 kcal/mol, ΔE -6 ± 1 kcal/mol  (ring opening)
- C1=CN=C1.N#CC=O: Ea = 46 ± 1 kcal/mol, ΔE 23 ± 1 kcal/mol

# C/C=C(\F)C=O.O[C@]12C[C@H]1NN2
- C/C=C(\F)[C@@H](O)C[C@H]1[N-][NH+]=C1O: Ea = 41 ± 1 kcal/mol, ΔE -8 ± 1 kcal/mol

# C#COCC(=C)C(C)NN
- C=C(CC=C=O)C(C)NN: Ea = 19 ± 1 kcal/mol, ΔE -41 ± 1 kcal/mol  ([3,3] sigmatropic shift)
- C#COCC(=C)C(C)=N.N: Ea = 70 ± 1 kcal/mol, ΔE -17 ± 1 kcal/mol  (loss of ammonia)